Computed reactions and their energies (gas phase, electronic energies; products apart; machine-learned potential)

Reactant: CCC(=N)OSNC
Product: CCC(N)=O.CN=S
Reaction energy: +13.1 ± 2.1 kcal/mol

Reactant: CCC(=N)OSNC
Product: CC=C=N.CNSO
Reaction energy: +36.4 ± 0.6 kcal/mol